Calculated barriers (gas phase, electronic energies; relative to separate molecules; machine-learned potential)

**C=C1C=CC(S)N1S**

| product | barrier (kJ/mol) |
|---|---|
| C=C1C=CC=[N+]1[S-].S | 109 ± 2 |
| C=C1C=CC([S-])[NH+]1S | 155 ± 2 |
| CC1=C[C@H]2S[C@H]2N1S | 181 ± 2 |
| C=C1C[C@H]2S[C@H]2N1S | 245 ± 2 |
| Cc1ccc(S)n1S | 309 ± 3 |

**C/C(C[NH3+])=N/O**

| product | barrier (kJ/mol) |
|---|---|
| C/C(C[NH3+])=[NH+]/[O-] | 223 ± 2 |
| C=C(C)N=O.[NH4+] | 242 ± 2 |
| CN=C=C[NH3+].O | 276 ± 2 |
| C=C(C[NH3+])NO | 287 ± 2 |

**C=C1OC(F)O1.C[C@H]1C[C@H]1N=S**

| product | barrier (kJ/mol) |
|---|---|
| C[C@H]1C/C1=N\SC[C@@H]1O[C@H](F)O1 | 129 ± 9 |
| C[C@H]1C/C1=N/S[C@@]1(C)O[C@H](F)O1 | 141 ± 9 |